Computed reactions and their energies (gas phase, electronic energies; reactants and products apart; closed-shell steps only)

CCC(F)(CC)CCCO

| product | reaction energy (kcal/mol) | kind |
|---|---|---|
| C/C=C(/CC)CCCO.F | +16.1 ± 0.7 | loss of hydrogen fluoride |
| CCC(=CCCO)CC.F | +15.2 ± 0.7 | loss of hydrogen fluoride |
| C=CCC(F)(CC)CC.O | +11.8 ± 0.7 | loss of water |
| C=O.CCC(F)(CC)CC | +18.3 ± 0.7 | loss of formaldehyde |

* * *

CC(CO)CC=C=O

| product | reaction energy (kcal/mol) | kind |
|---|---|---|
| CC1CC=C(O)OC1 | -13.8 ± 0.3 |  |
| CC1CCC(=O)OC1 | -31.1 ± 0.3 |  |
| C[C@H]1C[C@H](C=O)[C@H]1O | +0.9 ± 0.3 |  |
| C=CC=O.C=CCO | +25.3 ± 0.3 |  |
| C[C@H]1CO[C@H](C=O)C1 | -9.0 ± 0.3 |  |
| C[C@H]1CC=C(O)[C@H]1O | -12.5 ± 0.3 |  |
| CC(CO)CC#CO | +29.3 ± 0.3 |  |
| C=O.CCCC=C=O | +20.0 ± 0.3 | loss of formaldehyde |

* * *

CC1O/C1=C/N.S=C=NC1=CC1

| product | reaction energy (kcal/mol) | kind |
|---|---|---|
| C[C@H]1O[C@@]12C(=S)N=C1C[C@@H]1[C@H]2N | -41.8 ± 0.9 | [4+2] cycloaddition |

* * *

C=C(C)N(SC=N)C(O)C#N

| product | reaction energy (kcal/mol) | kind |
|---|---|---|
| CC(C)=NSC=N.N#CC=O | +5.7 ± 0.8 |  |
| C/C(CNC=S)=N\C(O)C#N | -20.8 ± 0.8 | [3,3] sigmatropic shift |
| C/C(CNC=S)=N/C(O)C#N | -20.4 ± 0.8 | [3,3] sigmatropic shift |
| CC(C)=NC(O)C#N.N=C=S | -14.5 ± 0.8 |  |
| C=C(C)N=S=CN.N#CC=O | +30.9 ± 0.8 |  |
| C=C1C[C@H](N)SN1[C@@H](O)C#N | -12.1 ± 0.8 |  |
| C=C(C)NSC=N.N#CC=O | +13.7 ± 0.8 |  |
| C/C(CN=C=CO)=N\SC=N | +22.8 ± 0.8 | [3,3] sigmatropic shift |

* * *

CN(C)C1=C(Cl)C1

| product | reaction energy (kcal/mol) | kind |
|---|---|---|
| CN(C)C1=C=C1.Cl | +24.8 ± 0.5 | loss of hydrogen chloride |

* * *

O=C(O)C1(Br)C=CO1

| product | reaction energy (kcal/mol) | kind |
|---|---|---|
| O=C/C=C(/Br)C(=O)O | -26.0 ± 0.6 | ring opening |
| O=C(O)C1=CC(Br)O1 | -4.0 ± 0.6 | [1,3] shift of a group |
| BrC1=CCO1.O=C=O | -10.1 ± 0.6 | loss of carbon dioxide |
| C#C.O=C(O)C(=O)Br | +10.2 ± 0.6 | retro-[2+2] cycloaddition |

* * *

CCOP(O)CC

| product | reaction energy (kcal/mol) | kind |
|---|---|---|
| CCO.CCP=O | +38.4 ± 0.5 | loss of ethanol |
| C=C.CCP(O)O | +16.6 ± 0.5 | loss of ethylene |
| CC.CCOP=O | +2.6 ± 0.5 | loss of ethane |
| C=C.CCOPO | +34.7 ± 0.5 | loss of ethylene |
| C/C=P/OCC.O | +38.8 ± 0.5 | loss of water |

* * *

CSC(=O)OC(C)O

| product | reaction energy (kcal/mol) | kind |
|---|---|---|
| CC=O.CSC(=O)O | +12.5 ± 0.6 | loss of acetaldehyde |
| CC=O.CS.O=C=O | +9.3 ± 0.6 |  |
| C=CO.CSC(=O)O | +21.7 ± 0.6 |  |

* * *

CNC(O)N(N)S

| product | reaction energy (kcal/mol) | kind |
|---|---|---|
| CNC(O)N([NH3+])[S-] | +15.2 ± 0.5 | [1,3] hydrogen shift |
| CN.NN(S)C=O | +2.2 ± 0.5 | loss of methylamine |

* * *

CC(C)N(O)[SiH](C)N

| product | reaction energy (kcal/mol) | kind |
|---|---|---|
| CC(C)N[Si](C)(N)O | -84.2 ± 0.6 |  |
| CC(C)NO[SiH](C)N | -16.0 ± 0.6 |  |
| CC(C)N(C)[SiH](N)O | -63.1 ± 0.6 |  |
| C.CC(C)N1O[SiH]1N | +8.2 ± 0.6 | loss of methane |
| CC(C)=N[SiH](C)N.O | -28.6 ± 0.6 | loss of water |
| [CH2-][SiH](N)[NH+](O)C(C)C | +46.2 ± 0.6 | [1,3] hydrogen shift |
| C=CC.C[SiH](N)NO | +22.4 ± 0.6 | loss of propene |
| CC(C)/N=[Si](\C)N.O | -9.1 ± 0.6 | loss of water |

* * *

CC1=C[C@H]2O[C@H]2C1

| product | reaction energy (kcal/mol) | kind |
|---|---|---|
| C=C(C)/C=C\C=O | -5.0 ± 0.3 |  |
| C[C@]12C=CO[C@H]1C2 | +3.4 ± 0.3 | [1,3] shift of a group |
| CC1=CC(O)C=C1 | -11.0 ± 0.3 |  |
| CC1=CCOC=C1 | -9.3 ± 0.3 |  |
| CC1C=COC=C1 | -9.9 ± 0.3 |  |

* * *

C[C@]12CC(=S)O[C@H]1C2

| product | reaction energy (kcal/mol) | kind |
|---|---|---|
| C[C@]12C=C(S)O[C@H]1C2 | +13.8 ± 0.6 | [1,3] hydrogen shift |
| CC1(CC(=O)S)C=C1 | +29.6 ± 0.6 |  |
| CC1=C(C)OC(=S)C1 | -14.9 ± 0.6 |  |
| CC1=CC(=S)OC1C | -18.8 ± 0.6 |  |
| CC(C=C=S)CC=O | +9.0 ± 0.6 |  |
| C=C(S)OC1C=C1C | +48.9 ± 0.6 |  |
| CC1(CC(O)=S)C=C1 | +31.4 ± 0.6 |  |
| C=C(S)OC1CC1=C | +45.3 ± 0.6 |  |
| C[C@]12C[C@]3(S)O[C@H]1[C@H]23 | +45.2 ± 0.6 |  |